Computed activation energies (gas phase, electronic energies; relative to separate molecules; from a machine-learned potential)

From C=C=N[C@H](CC)[C@@H](C)O
  C/C=C\C(C)O.CC#N   barrier 40.2 ± 0.7 kcal/mol
  CC[C@H]1N=C(C)O[C@@H]1C   barrier 46.4 ± 0.6 kcal/mol
  C=C.C=C/N=C/C(C)O   barrier 54.2 ± 0.6 kcal/mol  (loss of ethylene)
  C=C/N=C/CC.C=CO   barrier 58.2 ± 0.6 kcal/mol
  C=C1N[C@H](CC)[C@@H](C)O1   barrier 59.5 ± 0.7 kcal/mol
  C/C=C/C(C)O.C=C=N   barrier 62.4 ± 2.1 kcal/mol
  C=C=NCCC.CC=O   barrier 94.7 ± 0.6 kcal/mol  (loss of acetaldehyde)

* * *

From C/C(N)=C\Cl.CCNC12N=[PH]1N2
  CCN[C@H]1NPN1[C@H](Cl)C(C)=N   barrier 54.1 ± 0.9 kcal/mol
  CCNC1(N/C(C)=C/Cl)[N-]P[NH2+]1   barrier 59.2 ± 0.8 kcal/mol

* * *

From O=C1CCC2(O)CCN12
  O=C1CCNC(=O)CC1   barrier 48.7 ± 0.6 kcal/mol
  CCN1C(=O)CCC1=O   barrier 60.7 ± 2.1 kcal/mol
  C=NC(=O)CCC(=C)O   barrier 65.1 ± 0.7 kcal/mol
  O.O=C1CCC2=CCN12   barrier 69.4 ± 0.6 kcal/mol  (loss of water)
  CCC(=O)N1CCC1=O   barrier 83.4 ± 0.6 kcal/mol
  OC12CCOC(=N1)CC2   barrier 85.9 ± 0.6 kcal/mol  ([1,3] shift of a group)

* * *

From CCCC(=S)C#CCO
  C=C.C=C(S)C#CCO   barrier 51.7 ± 0.6 kcal/mol  (loss of ethylene)
  C=CC.OCC=C=C=S   barrier 57.4 ± 0.7 kcal/mol  (loss of propene)
  CCCC(S)=C=C1CO1   barrier 58.5 ± 0.6 kcal/mol
  OCC1CCCC2=C1S2   barrier 65.8 ± 0.6 kcal/mol
  OC/C=C1/CCCC1=S   barrier 67.3 ± 2.1 kcal/mol
  CCCC(=S)/C=C1\CO1   barrier 80.4 ± 0.6 kcal/mol
  C#CC(=S)CCC.C=O   barrier 85.6 ± 0.6 kcal/mol  (loss of formaldehyde)

* * *

From C/C=C\C1=CC1=O
  C#C/C=C\C.[C-]#[O+]   barrier 34.6 ± 0.3 kcal/mol  (retro-[2+1] cycloaddition)
  C=C/C=C1\CC1=O   barrier 47.5 ± 0.3 kcal/mol  ([1,5] hydrogen shift)
  C=CC=C=CC=O   barrier 64.9 ± 2.1 kcal/mol
  CCC=C=C=C=O   barrier 73.0 ± 0.3 kcal/mol

* * *

From CSC1COC1=C=N
  C=S.N=CC1=CCO1   barrier 41.5 ± 0.7 kcal/mol
  CS.N#CC1=CCO1   barrier 47.8 ± 0.6 kcal/mol  (loss of methanethiol)
  C/[S+]=C/COC#C[NH-]   barrier 59.0 ± 2.1 kcal/mol  (ring opening)
  CS[C@H]1CO[C@@]12C=N2   barrier 62.3 ± 0.6 kcal/mol
  CS[C@H]1CO[C@@H]1C#N   barrier 70.1 ± 0.6 kcal/mol  ([1,3] hydrogen shift)
  CSC1=C(C=N)OC1   barrier 83.6 ± 0.6 kcal/mol  ([1,3] hydrogen shift)

* * *

From N=C1NCC(Br)O1
  N=C(Br)NCC=O   barrier 45.1 ± 0.5 kcal/mol
  Br.N=c1[nH]cco1   barrier 45.5 ± 0.5 kcal/mol  (loss of hydrogen bromide)
  NC1=NCC(Br)O1   barrier 53.9 ± 0.5 kcal/mol  ([1,3] hydrogen shift)
  N#CNCC(O)Br   barrier 63.9 ± 0.5 kcal/mol
  N=C1NC(Br)CO1   barrier 66.2 ± 0.5 kcal/mol

* * *

From C/N=C(/NC)C(C)=C=NN
  C=N/C(NC)=C(C)\C=N\N   barrier 23.1 ± 0.7 kcal/mol  ([1,5] hydrogen shift)
  C/N=C(NC)\C(C)=C/N=N   barrier 57.4 ± 0.7 kcal/mol  ([1,3] hydrogen shift)
  CC#CNN.CN=C=NC   barrier 67.2 ± 0.7 kcal/mol
  CC=C=NN.CN=C=NC   barrier 70.1 ± 0.7 kcal/mol